Calculated reactions, lowest barriers found (electronic energies, gas phase; reactants and products apart; closed-shell steps only; from a machine-learned potential)

From C=CC(S)/C(O)=C/C
→ C=C[C@@H]1S[C@@]1(O)CC: barrier 42 ± 1 kcal/mol, energy change -3 ± 1 kcal/mol
→ C[C@@H]1[C@H](C)C(=O)[C@@H]1S: barrier 43 ± 1 kcal/mol, energy change -10 ± 1 kcal/mol
→ CC1CC=CC1=O.S: barrier 53 ± 1 kcal/mol, energy change -13 ± 1 kcal/mol
→ C/C=C(\O)C=S.C=C: barrier 54 ± 2 kcal/mol, energy change 15 ± 1 kcal/mol
→ C=C[C@@]1(O)[C@H](C)[C@@H]1S: barrier 62 ± 1 kcal/mol, energy change 10 ± 1 kcal/mol
→ C[C@@H]1CC[C@@H](S)C1=O: barrier 63 ± 2 kcal/mol, energy change -28 ± 1 kcal/mol
From C=CC(F)C=O.C=CN=C=CC
→ C=C/N=C(\C=C)[C@@H](O)[C@H](F)C=C: barrier 33 ± 1 kcal/mol, energy change -26 ± 1 kcal/mol
→ C=C/N=C(\C=C)OCC(F)C=C: barrier 39 ± 1 kcal/mol, energy change -28 ± 1 kcal/mol
From C=P(C)(C)C.O=C=CS
→ C=P(C)(C)C(S)C(C)=O: barrier 48 ± 1 kcal/mol, energy change -30 ± 1 kcal/mol
From CP(C)C.NCC=C=O
→ CP(C)CC(=O)CCN: barrier 67 ± 1 kcal/mol, energy change -30 ± 1 kcal/mol
From CCCC(=C=O)COC
→ C=C(C=O)CCC.C=O: barrier 51 ± 1 kcal/mol, energy change 6 ± 1 kcal/mol
→ COCC1CCCC1=O: barrier 63 ± 1 kcal/mol, energy change -22 ± 1 kcal/mol
→ COCC1(C=O)CCC1: barrier 64 ± 2 kcal/mol, energy change 4 ± 1 kcal/mol
→ COCC1=C(O)CCC1: barrier 74 ± 1 kcal/mol, energy change -11 ± 1 kcal/mol
→ C=C(COC)C(=O)CC: barrier 85 ± 1 kcal/mol, energy change -7 ± 1 kcal/mol
From CC#C/C=C/N(C)C.O=CO
→ CC1=C=C[C@@H](N(C)C)O[C@H]1O: barrier 31 ± 1 kcal/mol, energy change 21 ± 1 kcal/mol
→ CC1=C=C[C@@H](N(C)C)O[C@@H]1O: barrier 31 ± 1 kcal/mol, energy change 22 ± 1 kcal/mol
→ CC(=C=C=CN(C)C)C(O)O: barrier 43 ± 1 kcal/mol, energy change 8 ± 1 kcal/mol
→ CC=C=CC(C(=O)O)N(C)C: barrier 48 ± 1 kcal/mol, energy change -16 ± 1 kcal/mol
→ CC(=C=CCN(C)C)C(=O)O: barrier 51 ± 1 kcal/mol, energy change -22 ± 1 kcal/mol